Calculated reactions (gas phase, no zero-point energy; closed-shell steps only; machine-learned potential)

Start: CC[C@@H](C)[C@H](O)N1CC1
- C1CN1.CCC(C)C=O: barrier 45.8 ± 0.6 kcal/mol
- C=[N+]([CH2-])[C@@H](O)[C@H](C)CC: barrier 49.7 ± 0.7 kcal/mol  (ring opening)
- CC/C(C)=C\N1CC1.O: barrier 74.6 ± 0.6 kcal/mol  (loss of water)
- CCCC.O=CN1CC1: barrier 87.4 ± 0.6 kcal/mol


Start: CC(Br)NOCO
- Br.C/C=N/OCO: barrier 29.1 ± 0.5 kcal/mol  (loss of hydrogen bromide)
- C=O.CC(Br)NO: barrier 51.6 ± 0.5 kcal/mol  (loss of formaldehyde)


Start: CNC[C@@H](C)[SiH2][C@H](C)S
- CC[Si@@H](S)[C@H](C)CNC: barrier 65.2 ± 0.6 kcal/mol
- CN.C[C@@H]1CS[C@@H](C)[SiH2]1: barrier 66.8 ± 0.6 kcal/mol  (loss of methylamine)
- C=C[SiH2]C(C)CNC.S: barrier 72.4 ± 0.6 kcal/mol  (loss of hydrogen sulfide)
- C/C=[SiH]/C(C)CNC.S: barrier 76.0 ± 2.1 kcal/mol  (loss of hydrogen sulfide)